Computed activation energies (gas phase, electronic energies; machine-learned potential, ±3 kJ/mol)

Reactions of C[C@@H]1O[C@](C)(O)CC(=S)[C@H]1C

| product | barrier (kJ/mol) |
|---|---|
| CC(=O)CC(=S)[C@@H](C)[C@H](C)O | 189 |
| C=C(O)O[C@@H](C)[C@H](C)C(=C)S | 199 |
| C[C@@H]1O[C@](C)(O)C=C(S)[C@H]1C | 256 |
| C/C=C(\C)C(=S)CC(C)(O)O | 262 |
| CC1=C(S)C[C@@](C)(O)O[C@H]1C | 268 |
| C=CC(C)C(=S)CC(C)(O)O | 292 |
| C.C[C@@H]1OC(=O)CC(=S)[C@H]1C | 346 |